Computed reactions, easiest found (gas phase, electronic energies; reactants and products apart; closed-shell steps only; machine-learned potential)

reaction, barrier, reaction energy (kcal/mol)
C=N/C([SiH2][SiH2]C)=C(\F)CC>>CCC1(F)CN=C1[SiH2][SiH2]C  48.3 ± 0.7  +3.0 ± 0.7
C=N/C([SiH2][SiH2]C)=C(\F)CC>>C=NC(=C=CC)[SiH2][SiH2]C.F  70.2 ± 0.7  +25.1 ± 0.7
C=N/C([SiH2][SiH2]C)=C(\F)CC>>CC/C(F)=C1\[SiH2][SiH2]CN1C  70.8 ± 2.1  -0.9 ± 0.7
C=N/C([SiH2][SiH2]C)=C(\F)CC>>CC/C(F)=C1/NC[SiH](C)[SiH2]1  80.9 ± 0.7  -19.3 ± 0.7
C=N/C([SiH2][SiH2]C)=C(\F)CC>>C/C=C(F)/C(=N/C)[SiH2][SiH2]C  90.2 ± 0.7  +1.3 ± 0.7
C=C(N)N1OO1.N#CC1=NC1=O>>N#C[C@]1(N=C=O)C[C@@]1(N)N1OO1  6.0 ± 0.9  -56.7 ± 0.8
C=C(N)N1OO1.N#CC1=NC1=O>>N#CCC(N)(OC1=C=N1)N1OO1  53.8 ± 0.9  +9.6 ± 0.8
CC1(C)CNC[SiH2]O1>>C=C(C)CNC[SiH2]O  62.7 ± 0.6  +11.3 ± 0.6
CC1(C)CNC[SiH2]O1>>CC(C)=CNC[SiH2]O  71.4 ± 0.6  +8.3 ± 0.6
CC1(C)CNC[SiH2]O1>>CC1(C)CN2C[SiH]2O1.[H][H]  74.2 ± 0.6  +43.3 ± 0.6
CC1(C)CNC[SiH2]O1>>C=NCC(C)(C)[O+]=[SiH-].[H][H]  87.6 ± 0.6  +68.9 ± 0.6
CC1(C)CNC[SiH2]O1>>C=NC[SiH2]OC(C)C  108.5 ± 0.6  +15.4 ± 0.6